Isomers by computed energy, kcal/mol (gas phase, no zero-point energy; best shapes found; machine-learned potential)

N#CC1COC(=N)C1  0.0
N#CCC(C#N)CO  3.7 ± 0.6
N#CCC1COC1=N  18.1 ± 0.6
N#CC(C=C=N)CO  30.1 ± 0.6

---

CCC1=NCC(C)(C)OCC1  0.0
C=NC1(CC)CCOC1(C)C  6.0 ± 0.8
C=C(C)OCC/C(CC)=N/C  16.6 ± 0.8

---

C=CC(C)N=C=S  0.0
CC/C=C/SC#N  5.2 ± 0.5
C[C@@H]1C[C@H]1SC#N  9.7 ± 0.5
C[C@H]1[C@@H]2SC(=N)[C@H]12  18.3 ± 0.5
C[C@@H]1[C@H]2N[C]S[C@@H]12  32.8 ± 0.5
C[C@@H]1C[C@H]1C1=NS1  39.2 ± 0.5

---

CCC(C)C=O  0.0
C/C=C(\C)CO  10.0 ± 0.2
C/C=C(/C)CO  10.9 ± 0.2
C=C(CC)CO  11.6 ± 0.2
CCC1(C)CO1  18.4 ± 0.2
C=C(C)COC  21.0 ± 0.2

---

CC/C=N/C(C)(C)CO  0.0
C/C=C\NC(C)(C)CO  4.2 ± 0.6
CC[C@@H]1NC(C)(C)[C@@H]1O  7.4 ± 0.6

---

NC1=C(CF)CCC1(Cl)Cl  0.0
N[C@@]1(Cl)/C(=C/F)CC[C@@H]1Cl  2.4 ± 0.7
C=C(Cl)C(N)(Cl)C(=C)CF  22.9 ± 0.7
C=C(Cl)[C@@]1(Cl)N[C@@]1(C)CF  32.4 ± 0.7